Easiest calculated reactions found for CSC(=O)COC(C)=O, by partner (electronic energies, gas phase; relative to separate molecules; products in contact; closed-shell steps only; ±0.9 kcal/mol)

| partner | products | barrier (kcal/mol) | reaction energy (kcal/mol) |
|---|---|---|---|
| phosphine | CSC(O)(P)COC(C)=O | 47.7 | -3.4 |
| N,N-dimethylvinylamine | CS/C(=C/OC(C)=O)OC(C)N(C)C | 30.6 | +5.0 |
| 1,3-butadiene | C=CC(CC(C)=O)OCC(=O)SC | 57.6 | -2.2 |
| trimethylamine | CSC(=O)COC(C)(O)CN(C)C | 85.3 | +3.0 |
| ozone | CC(=O)OCC(=O)O[O-].C[S+]=O | 17.2 | -47.4 |
| cyclopentadiene | CSC(O)(COC(C)=O)C1C=CC=C1 | 38.5 | -5.4 |